Isomers by computed energy, kcal/mol (gas phase, no zero-point energy; best shapes found; ±0.6 kcal/mol)

CC(=S)C1=CCC(C)C1  0.0
C=C(S)C1=CCC(C)C1  5.8
C=C1S[C@@H]2C[C@H](C)C[C@H]12  6.4
CC1CC/C(=C2\CS2)C1  14.9
C=C[C@@]1(C(C)=S)C[C@H]1C  27.3
CC(=S)[C@@H]1[C@@H]2C[C@H](C)[C@@H]21  37.3

C[C@@H]1S[C@]1(C)OCO  0.0
C[C@@H]1S[C@@]1(C)OCO  0.2
C=C(OCO)C(C)S  4.4
C/C=C(\CS)OCO  8.5

[O-]C(F)(F)CC(F)(F)F  0.0
[O-]C(F)(CF)C(F)(F)F  20.6
[O-][C@@H](F)[C@H](F)C(F)(F)F  29.1

CNCC(=S)C(C)=O  0.0
COC1(C)NCC1=S  18.0
CO[C@@]1(C)N2C[C@]21S  39.8